Calculated reaction energies (gas phase, no zero-point energy; products apart; machine-learned potential, ±1.8 kJ/mol)

# ONOC1O[SiH2]1
* N=O.O=C[SiH2]O, reaction energy -122 kJ/mol
* O=CO[SiH2]NO, reaction energy -374 kJ/mol
* N=O.OC1O[SiH2]1, reaction energy +5 kJ/mol